Easiest reactions found, calculated (gas phase, electronic energies; reactants and products apart; closed-shell steps only)

Start: NSN1CCOO1

| product | reaction energy (kJ/mol) | barrier (kJ/mol) | kind |
|---|---|---|---|
| NS.O=CCN=O | -90 ± 2 | 130 ± 9 |  |

* * *

Start: CO[C@@](O)(S)N[C@H](C)N

| product | reaction energy (kJ/mol) | barrier (kJ/mol) | kind |
|---|---|---|---|
| COC(=O)NC(C)N.S | -65 ± 3 | 53 ± 3 | loss of hydrogen sulfide |
| CO[C@@](O)([S-])[NH2+][C@H](C)N | 39 ± 3 | 116 ± 3 | [1,3] hydrogen shift |
| COC(=S)NC(C)N.O | -42 ± 3 | 128 ± 3 | loss of water |
| CC(N)NC(=O)S.CO | -26 ± 3 | 150 ± 3 | loss of methanol |

* * *

Start: O=C(Cl)OC1(Cl)CCO1

| product | reaction energy (kJ/mol) | barrier (kJ/mol) | kind |
|---|---|---|---|
| ClC1=CCO1.O=C(O)Cl | 106 ± 3 | 163 ± 3 |  |
| O=C(Cl)CCOC(=O)Cl | -108 ± 3 | 177 ± 3 |  |
| C=C.O=C(Cl)OC(=O)Cl | 26 ± 3 | 239 ± 3 | retro-[2+2] cycloaddition |
| O=C(Cl)OC(=O)CCCl | -106 ± 3 | 254 ± 3 |  |
| C=C(Cl)OC(=O)Cl.C=O | 90 ± 3 | 294 ± 3 | retro-[2+2] cycloaddition |

* * *

Start: CCC(CO)C(C)(O)O

| product | reaction energy (kJ/mol) | barrier (kJ/mol) | kind |
|---|---|---|---|
| CCC(CO)C(C)=O.O | 32 ± 2 | 183 ± 2 | loss of water |
| CC/C(CO)=C(\C)O.O | 72 ± 2 | 280 ± 2 | loss of water |
| C=C(O)C(CC)CO.O | 91 ± 2 | 298 ± 2 | loss of water |
| C=C(CC)C(C)(O)O.O | 54 ± 2 | 306 ± 2 | loss of water |
| C.CCC(CO)C(=O)O | -17 ± 2 | 348 ± 2 | loss of methane |
| CC(=O)O.CCCCO | 1 ± 2 | 349 ± 2 | loss of acetic acid |
| C=O.CCCC(C)(O)O | 83 ± 2 | 413 ± 2 | loss of formaldehyde |

* * *

Start: COCC#CCOC

| product | reaction energy (kJ/mol) | barrier (kJ/mol) | kind |
|---|---|---|---|
| C=C=CCOC.C=O | 30 ± 1 | 205 ± 2 | loss of formaldehyde |
| COCC1=C(OC)C1 | 61 ± 1 | 377 ± 8 |  |

* * *

Start: CC(C)C(N)(S)C(C)C

| product | reaction energy (kJ/mol) | barrier (kJ/mol) | kind |
|---|---|---|---|
| CC(C)C([NH3+])([S-])C(C)C | 81 ± 3 | 139 ± 3 | [1,3] hydrogen shift |
| CC(C)C(=N)C(C)C.S | 50 ± 3 | 154 ± 3 | loss of hydrogen sulfide |
| CC(C)C(N)=S.CCC | 4 ± 3 | 314 ± 3 |  |
| C.CC(C)C(=S)C(C)N | 56 ± 3 | 364 ± 3 | loss of methane |

* * *

Start: NCCC=S.OC#CC1=NC1

| product | reaction energy (kJ/mol) | barrier (kJ/mol) | kind |
|---|---|---|---|
| NCCCSC(=C=O)C1=NC1 | -243 ± 3 | 58 ± 3 | addition |

* * *

Start: C[C@@H]1NOC(=O)[C@H](C)N1

| product | reaction energy (kJ/mol) | barrier (kJ/mol) | kind |
|---|---|---|---|
| CC(=N)NC(C)C(=O)O | -202 ± 3 | 231 ± 3 |  |
| C/C=N/C(C)C(=O)ON | 28 ± 3 | 254 ± 3 |  |

* * *

Start: C[C@@]12C[C@@H](Cl)[C@]1(C)C2

| product | reaction energy (kJ/mol) | barrier (kJ/mol) | kind |
|---|---|---|---|
| C=C1C[C@@H](C)[C@H](Cl)C1 | -104 ± 2 | 246 ± 9 |  |
| C=C(C)C/C(C)=C/Cl | -41 ± 2 | 269 ± 9 |  |

* * *

Start: C=C(C)C(C)COCC

| product | reaction energy (kJ/mol) | barrier (kJ/mol) | kind |
|---|---|---|---|
| C=C.C=C(C)C(C)CO | 75 ± 2 | 298 ± 2 | loss of ethylene |
| C=C(C)C(C)C=O.CC | 13 ± 2 | 380 ± 8 | loss of ethane |
| C=C(C)C(CO)CCC | -29 ± 2 | 494 ± 8 |  |

* * *

Start: COC(C)CC(C)(C)F

| product | reaction energy (kJ/mol) | barrier (kJ/mol) | kind |
|---|---|---|---|
| C=C(C)CC(C)OC.F | 79 ± 3 | 239 ± 3 | loss of hydrogen fluoride |
| C/C=C/C(C)(C)F.CO | 74 ± 3 | 293 ± 3 | loss of methanol |
| C=COC.CC(C)(C)F | 86 ± 3 | 379 ± 9 |  |
| CC[C@@](C)(F)C[C@H](C)O | -45 ± 3 | 454 ± 3 |  |

* * *

Start: CC1C=NOP(SF)S1

| product | reaction energy (kJ/mol) | barrier (kJ/mol) | kind |
|---|---|---|---|
| CC1C=NOP(F)SS1 | -138 ± 3 | 94 ± 3 |  |
| C/C=C/N=O.FSP=S | 187 ± 3 | 188 ± 3 | retro-[4+2] cycloaddition |
| CC1SP(SF)OC1=N | -174 ± 3 | 242 ± 3 |  |